Loss of acetaldehyde, calculated (gas phase, electronic energies; products apart; closed-shell steps only; machine-learned potential, ±2 kJ/mol)

(barrier, reaction energy; kJ/mol)
C=N/C(=N\O)C(C)O → CC=O.CN=C=NO: 261, 105
CCON(C)C#COSC → CC=O.CN=C=COSC: 93, -190
CC(F)OC(=O)Cl → CC=O.O=C(F)Cl: 247, 82
C=C[C@@H](OCC)[C@H](C)S → C/C=C/C(C)S.CC=O: 195, 14
C=COC(C)(CC)OC → C=C(CC)OC.CC=O: 191, 39
CC(O)OCCl → CC=O.OCCl: 205, 60